Lowest calculated barriers found (electronic energies, gas phase; products apart; ±0.7 kcal/mol)

reactant: COC(=O)C(=O)C(=O)CCl
product: COC1(O)O/C(=C\Cl)C1=O
barrier: 54.3 kcal/mol
reaction energy: +25.4 kcal/mol

reactant: COC(=O)C(=O)C(=O)CCl
product: COC(=O)C1(O)O/C1=C/Cl
barrier: 60.6 kcal/mol
reaction energy: +29.2 kcal/mol

reactant: COC(=O)C(=O)C(=O)CCl
product: C=O.O=C=C(O)C(=O)CCl
barrier: 67.3 kcal/mol
reaction energy: +35.2 kcal/mol

reactant: COC(=O)C(=O)C(=O)CCl
product: COC(=O)C(=O)/C(O)=C\Cl
barrier: 70.7 kcal/mol
reaction energy: +2.4 kcal/mol